Lowest calculated barriers found (electronic energies, gas phase; reactants and products apart; closed-shell steps only)

reaction, reaction energy, barrier (eV)
O=COC(F)=C=S -> O=CC(=S)C(=O)F | -1.14 ± 0.02 | 1.78 ± 0.09
O=COC(F)=C=S -> O=COSC#CF | +1.28 ± 0.02 | 2.25 ± 0.02
O=COC(F)=C=S -> O=C=C=S.O=CF | +0.63 ± 0.09 | 2.46 ± 0.09
CC(C)=C(C)/C(S)=C(\C)N -> CC1=C(S)C(C)(N)C1(C)C | +0.34 ± 0.03 | 1.57 ± 0.03
CC(C)=C(C)/C(S)=C(\C)N -> C/C(N)=C1/SC1(C)C(C)C | +0.27 ± 0.03 | 2.29 ± 0.03
BCC(C)C=C.C1=CSCCN=1 -> BC[C@H](C)[C@@H]1CC2=NCCS[C@H]21 | -2.32 ± 0.04 | 0.44 ± 0.04
C1=CCC=C1.CCC=N -> CC[C@H]1N[C@H]2C=C[C@@H]1C2 | -0.70 ± 0.03 | 0.86 ± 0.03
C1=CCC=C1.CCC=N -> CCC(N)C1C=CC=C1 | -0.80 ± 0.03 | 0.94 ± 0.03
C1=CCC=C1.CCC=N -> C/C=C/NC1CC=CC1 | -0.53 ± 0.03 | 1.79 ± 0.03
C1=CCC=C1.CCC=N -> CCC(=N)C1C=CCC1 | -0.94 ± 0.03 | 1.85 ± 0.03
C1=CCC=C1.CCC=N -> C[C@H](C=N)[C@H]1C=CCC1 | -0.81 ± 0.03 | 1.96 ± 0.09
CC1CCSC1.ON/C=C/F -> C[C@H]1CSC[C@@H]1[C@@H](CF)NO | -1.13 ± 0.03 | 4.10 ± 0.03
C=CC(=C)OC.CCC=N -> CCC1CC=C(OC)CN1 | -1.34 ± 0.03 | 1.43 ± 0.03
C=CC(=C)OC.CCC=N -> C/C=C(\CC(C)C=N)OC | -0.93 ± 0.03 | 2.11 ± 0.09
BO.CC#CC=N -> CC=C=CNBO | -2.41 ± 0.02 | 1.39 ± 0.02
BO.CC#CC=N -> CC(BO)=C=CN | -1.37 ± 0.02 | 2.20 ± 0.02
BO.CC#CC=N -> BO/C(C=N)=C/C | -1.14 ± 0.02 | 2.49 ± 0.02
BO.CC#CC=N -> C/C=C1\C=[NH+][BH2-]O1 | -1.82 ± 0.02 | 2.58 ± 0.02
N=CCC(=O)O.NO -> N=CCC(O)(O)ON | -0.08 ± 0.02 | 1.73 ± 0.03
N=CCC(=O)O.NO -> NOC(N)CC(=O)O | -0.83 ± 0.02 | 1.88 ± 0.02
NN[C@H](Cl)[C@H](N)Cl -> Cl.N/N=C\C(N)Cl | +0.37 ± 0.02 | 1.19 ± 0.02
NN[C@H](Cl)[C@H](N)Cl -> Cl.N=CC(Cl)NN | +0.78 ± 0.02 | 1.24 ± 0.02
NN[C@H](Cl)[C@H](N)Cl -> Cl.NC(Cl)C1NN1 | +1.17 ± 0.02 | 2.14 ± 0.02
NN[C@H](Cl)[C@H](N)Cl -> Cl.N/C=C(\Cl)NN | +0.82 ± 0.02 | 2.57 ± 0.02
COC=N.NO -> COC(N)ON | -0.48 ± 0.02 | 1.64 ± 0.02
COC=N.NO -> COC(N)NO | -0.49 ± 0.02 | 1.78 ± 0.02
COC=N.NO -> CO.N=CNO | +0.03 ± 0.02 | 2.00 ± 0.02
COC=N.NO -> CO.N=CON | +0.11 ± 0.02 | 2.42 ± 0.02
CC#C/C=N/Br.CN=C=CBr -> CC1=C=CN(Br)/C(=C/Br)N1C | -0.52 ± 0.03 | 1.07 ± 0.03
CC#C/C=N/Br.CN=C=CBr -> C/C=C(\C=N\Br)N(C)C#CBr | -0.65 ± 0.03 | 1.85 ± 0.03
N=CCF.c1c[nH]cn1 -> NC(CF)n1ccnc1 | -0.75 ± 0.03 | 1.23 ± 0.03
N=CCF.c1c[nH]cn1 -> FCCNC1C=NC=N1 | +0.14 ± 0.03 | 2.69 ± 0.03